Substituent effects on [R]CSC(=O)CF ([1,3] hydrogen shift), calculated (electronic energies, gas phase; closed-shell steps only; lowest routes found; ±2 kJ/mol)

R = oxiranyl: O=C(CF)SCC1CO1 → O/C(=C/F)SCC1CO1

| R | barrier relative to R = H (kJ/mol) | reaction energy (kJ/mol) |
|---|---|---|
| carboxy | 4 | 77 |
| oxiranyl | -1 | 93 |
| H | 0 | 92 |
| cyano | 8 | 86 |
| formyl | 6 | 80 |
(R = H: 300 kJ/mol)